Calculated start, saddle point and product (gas phase, no zero-point energy; machine-learned potential, ±1.2 kJ/mol)

C=C1CC=C1OC → C=C=C(C=C)OC (ring opening)

15
reactant, positions in Å
C 0.85 -0.96 -1.28
C 0.67 0.05 -0.43
C 1.51 1.29 -0.09
C 0.39 1.62 0.89
C -0.32 0.52 0.56
O -1.50 0.06 1.00
C -1.92 -1.17 0.44
H 1.74 -0.99 -1.90
H 0.13 -1.76 -1.39
H 2.48 1.06 0.36
H 1.64 1.98 -0.92
H 0.23 2.44 1.57
H -2.86 -1.42 0.91
H -1.19 -1.96 0.65
H -2.06 -1.09 -0.64

15
transition state, 170 kJ/mol above the reactant
C 0.95 -1.24 -1.16
C 0.52 -0.14 -0.57
C 1.61 1.60 0.04
C 0.58 1.40 0.98
C -0.27 0.47 0.40
O -1.58 0.31 0.67
C -2.12 -0.95 0.26
H 1.63 -1.19 -2.00
H 0.67 -2.23 -0.81
H 2.64 1.75 0.35
H 1.37 1.96 -0.95
H 0.57 1.74 2.00
H -3.15 -0.95 0.57
H -1.58 -1.77 0.75
H -2.05 -1.07 -0.82

15
product, 28 kJ/mol relative to the reactant
C 0.81 -1.46 -1.45
C 0.31 -0.61 -0.59
C 1.94 1.67 0.43
C 0.70 1.37 0.83
C -0.12 0.28 0.28
O -1.39 0.30 0.79
C -2.23 -0.73 0.32
H 0.76 -1.28 -2.52
H 1.28 -2.38 -1.13
H 2.48 2.49 0.89
H 2.43 1.12 -0.36
H 0.21 1.94 1.61
H -3.19 -0.60 0.82
H -1.81 -1.71 0.56
H -2.37 -0.66 -0.76

Changing bonds at start, saddle and product (Å; atoms numbered as listed): C2–C3 1.53, 2.14, 2.99